Calculated barriers (gas phase, electronic energies; closed-shell steps only)

Start: C=C1OC(=C)C(C)(CC)P1
  C=C1O[C@H]2CP2[C@]1(C)CC   barrier 2.53 ± 0.09 eV
  C=C1O[C@]2(C)P1[C@]2(C)CC   barrier 2.75 ± 0.09 eV
  CC/C(C)=C1/CCC(=P)O1   barrier 2.81 ± 0.09 eV
  C=C=PC(C)(CC)C(C)=O   barrier 3.03 ± 0.03 eV
  C=C=PC(C)(CC)C(=C)O   barrier 3.10 ± 0.03 eV
  C#CPC(C)(CC)C(C)=O   barrier 3.35 ± 0.09 eV

Start: N[C@H]1C[C@H]1/C=C/C=O
  N=CC/C=C\CC=O   barrier 1.05 ± 0.03 eV
  N[C@H]1CC=C[C@H]1C=O   barrier 1.83 ± 0.09 eV
  N=CC/C=C/CC=O   barrier 2.01 ± 0.02 eV
  N[C@H]1[C@H]2[C@@H](/C=C\O)[C@@H]12   barrier 2.69 ± 0.02 eV
  CC(C=N)/C=C/C=O   barrier 2.86 ± 0.02 eV
  NC1C/C1=C\C=C/O   barrier 3.44 ± 0.02 eV

Start: O=C(Br)P1CN1
  C=[NH+]/P=C(\[O-])Br   barrier 0.96 ± 0.02 eV
  C=[NH+]/P=C(/[O-])Br   barrier 1.17 ± 0.02 eV
  BrP1CN1.[C-]#[O+]   barrier 1.21 ± 0.02 eV
  Br.C1N=P1.[C-]#[O+]   barrier 1.34 ± 0.02 eV
  N=C/P=C(\O)Br   barrier 2.77 ± 0.02 eV
  Br.O=C1C2NP12   barrier 2.83 ± 0.02 eV
  C=NPC(=O)Br   barrier 2.95 ± 0.02 eV

Start: C=NC(=C=C=N)C(C)(C)C
  CC(C)(C)C1=NCNC#C1   barrier 1.47 ± 0.03 eV
  C#N.CC(C)(C)C#CC=N   barrier 1.87 ± 0.03 eV
  CN1C(C#N)=C1C(C)(C)C   barrier 2.15 ± 0.03 eV
  C=C(C)C.CN=C=C=C=N   barrier 2.55 ± 0.03 eV
  C=C(C)C.C=NC#CC=N   barrier 2.71 ± 0.03 eV
  C=N/C(=C/C#N)C(C)(C)C   barrier 3.00 ± 0.03 eV
  C=NC1=C([C]N)CC1(C)C   barrier 3.18 ± 0.03 eV